Isomers by computed energy, kcal/mol (gas phase, electronic energies; best shapes found)

OC(CS)CCBr < CC(S)(CO)CBr < OC(CBr)CCS < OCC(CS)CBr < OCC(S)CCBr
0, 1 ± 1, 2 ± 1, 3 ± 1, 4 ± 1

---

CC(/C=C(\Cl)C=O)=P\N < CC#CC(Cl)COP=N < CC1=C=C(Cl)COP1N < CC12C(Cl)=C1COP2N < CC(=C=C(Cl)CO)P=N
0, 11 ± 1, 13 ± 1, 29 ± 1, 30 ± 1

---

C=NC(=O)CSC=O < OC1=NCO[C@@H]2S[C@H]12 < O=CSC1CN=C1O < C=N/C(O)=C\SC=O < O=CC/N=C(/O)C=S < O=CC/N=C(\O)C=S < C=NC(O)(C=O)C=S
0, 1 ± 1, 11 ± 1, 13 ± 1, 15 ± 1, 16 ± 1, 23 ± 1

---

NCC1=CCCO1 < NCC(=O)C1CC1 < N/C=C(/O)C1CC1 < OC1(C2CC2)CN1 < NC[C@@]1(O)[C@@H]2C[C@@H]21
0, 1 ± 1, 15 ± 1, 25 ± 1, 34 ± 1

---

CC(=O)C(C)(C#N)C=O < CC1(C#N)COCC1=O < CC1(C#N)COC=C1O < C/C(C#N)=C/OCC=O < C[C@@]1(C#N)CO[C@H]1C=O < C=C(C#N)COCC=O < CC(=C=N)COC=C=O
0, 2 ± 1, 13 ± 1, 20 ± 1, 24 ± 1, 26 ± 1, 57 ± 1

---

CNC(C)(C#N)CCl < C/N=C(/C=N/C)CCl < CN=C=C(CCl)NC
0, 16 ± 1, 31 ± 1

---

CC(=N)CCON(C)C < C/C(N)=C\CON(C)C < C=C([NH3+])[CH-]CON(C)C
0, 4 ± 1, 56 ± 1

---

C=C1CCC(=S)O1 < C=C/C=C\C(=O)S < C=C1CC=C(S)O1 < C=C(O)CC=C=S ≈ C=C1CC1C(=O)S ≈ SC1=C[C@@H]2C[C@@H]2O1 < C=C([O-])CC=C=[SH+]
0, 5 ± 1, 13 ± 1, 24 ± 1, 24 ± 1, 24 ± 1, 82 ± 2

---

S=C1SC[C@@H]2CCC[C@@H]12 < SC1=C2CCCC2CS1 < C=C1C(=S)SCC1CC < C=C(C=S)C(C=S)CC < CCC(C=S)C(C)=C=S < C=C=C(S)S/C=C/CC
0, 5 ± 1, 8 ± 1, 36 ± 1, 38 ± 1, 54 ± 1

---

C=C1SCCC1(NC)OC=O < C=C(SCC)/C(=N/C)OC=O < C=C(SCC)/C(=N\C)OC=O < C=CC(NC)(OC=O)C(=C)S
0, 13 ± 1, 16 ± 1, 23 ± 1